Calculated start, saddle point and product (gas phase, no zero-point energy; machine-learned potential, ±0.8 kcal/mol)

C=C(/N=C\C)OC(C)C(=C)S → C=C1S[C@@](C)(/N=C\C)O[C@H]1C

24
reactant, positions in Å
C -0.034 -0.831 1.666
C 0.103 0.400 1.160
N 0.908 1.399 1.740
C 2.172 1.320 1.625
C 2.984 0.294 0.898
O -0.546 0.927 0.092
C -1.559 0.138 -0.513
C -2.433 1.098 -1.296
C -0.968 -0.928 -1.411
C 0.230 -0.814 -1.984
S -2.025 -2.276 -1.830
H 0.532 -1.093 2.544
H -0.693 -1.565 1.235
H 2.736 2.111 2.115
H 3.696 0.798 0.244
H 2.364 -0.385 0.320
H 3.566 -0.289 1.612
H -2.146 -0.342 0.276
H -1.817 1.645 -2.006
H -3.197 0.548 -1.842
H -2.912 1.802 -0.621
H 0.617 -1.581 -2.638
H 0.831 0.066 -1.801
H -2.623 -2.383 -0.637

24
transition state, 25.9 kcal/mol above the reactant
C -0.678 -0.888 1.761
C -0.075 0.323 1.333
N 1.097 0.775 1.843
C 2.236 0.306 1.526
C 2.512 -0.763 0.522
O -0.582 1.105 0.423
C -1.510 0.482 -0.570
C -2.104 1.643 -1.322
C -0.702 -0.511 -1.385
C 0.166 -0.063 -2.311
S -0.919 -2.206 -0.983
H -0.156 -1.359 2.583
H -1.752 -0.825 1.908
H 3.088 0.751 2.032
H 3.043 -0.317 -0.320
H 1.610 -1.243 0.146
H 3.175 -1.509 0.959
H -2.279 -0.046 -0.010
H -1.331 2.216 -1.827
H -2.794 1.257 -2.069
H -2.644 2.300 -0.643
H 0.791 -0.759 -2.851
H 0.259 0.989 -2.546
H -0.663 -1.601 0.751

24
product, -17.4 kcal/mol relative to the reactant
C -1.288 -0.934 2.131
C -0.134 -0.526 1.237
N 1.025 -0.320 2.077
C 2.108 0.166 1.617
C 2.512 0.575 0.234
O -0.437 0.639 0.505
C -1.194 0.335 -0.661
C -1.236 1.574 -1.522
C -0.528 -0.867 -1.295
C -0.481 -1.140 -2.600
S 0.176 -1.858 -0.036
H -1.027 -1.846 2.661
H -1.459 -0.140 2.858
H 2.895 0.279 2.362
H 2.938 1.577 0.274
H 1.705 0.553 -0.485
H 3.306 -0.096 -0.097
H -2.212 0.052 -0.369
H -0.232 1.846 -1.845
H -1.856 1.406 -2.400
H -1.661 2.398 -0.954
H 0.009 -2.026 -2.976
H -0.949 -0.481 -3.316
H -2.192 -1.110 1.551

Changing bonds at start, saddle and product (Å; atoms numbered as listed): S11–H24 1.34, 1.86, 2.95; C1–H24 3.80, 1.24, 1.09; C2–S11 4.54, 3.53, 1.87


O=C=C1O[C@H](Cl)[C@@H]2CN12 → O=CC1=NCC=C(Cl)O1

13
reactant, positions in Å
O 1.910 -3.068 -0.863
C 1.284 -2.124 -0.584
C 0.489 -1.080 -0.412
O -0.642 -1.147 0.395
C -0.584 0.033 1.184
Cl -2.236 0.532 1.564
C 0.167 1.029 0.334
C -0.256 1.085 -1.078
N 0.897 0.250 -0.691
H -0.087 -0.160 2.133
H 0.686 1.839 0.824
H 0.012 1.944 -1.672
H -1.176 0.578 -1.339

13
transition state, 42.9 kcal/mol above the reactant
O 1.819 -2.742 0.378
C 1.058 -1.873 0.249
C 0.273 -1.084 -0.750
O -0.989 -0.954 -0.156
C -0.662 -0.044 0.876
Cl -1.739 -0.135 2.234
C -0.251 1.201 0.338
C -0.037 1.161 -1.130
N 0.842 -0.062 -1.258
H 0.394 -0.722 1.234
H 0.215 1.937 0.976
H 0.500 2.021 -1.512
H -0.959 1.008 -1.685

13
product, -36.6 kcal/mol relative to the reactant
O 1.994 -2.648 -0.789
C 1.171 -2.265 -0.005
C 0.519 -0.910 -0.096
O -0.365 -0.775 0.957
C -0.976 0.447 1.035
Cl -1.979 0.543 2.414
C -0.796 1.422 0.156
C 0.119 1.212 -1.015
N 0.785 -0.082 -1.001
H 0.829 -2.871 0.847
H -1.308 2.361 0.294
H 0.894 1.980 -1.043
H -0.424 1.296 -1.959

Bond lengths, start to saddle to product (Å; atoms in order): C5–H10 1.09, 1.31, 3.78; C7–N9 1.48, 2.31, 2.47; C2–H10 3.62, 1.65, 1.10


C[C@@H](N=N)/C(N)=C/C[C@H](C)Cl → C/C=C(\N)CCC(C)Cl.N#N (loss of nitrogen)

25
reactant, positions in Å
C 1.226 -1.898 -2.372
C 0.378 -2.392 -1.222
Cl -1.360 -2.076 -1.600
C 0.733 -1.762 0.122
C 0.715 -0.263 0.148
C -0.307 0.489 0.594
N -1.468 -0.042 1.149
C -0.165 1.981 0.677
C -1.403 2.764 0.268
N 0.221 2.496 2.040
N 0.627 1.707 2.898
H 0.937 -2.382 -3.301
H 1.116 -0.821 -2.492
H 2.275 -2.123 -2.172
H 0.440 -3.475 -1.139
H 0.070 -2.169 0.888
H 1.740 -2.111 0.368
H 1.592 0.261 -0.208
H -2.249 0.591 1.160
H -1.739 -0.936 0.770
H 0.669 2.279 0.039
H -1.755 2.446 -0.713
H -2.208 2.638 0.991
H -1.169 3.825 0.235
H 0.642 0.728 2.542

25
transition state, 8.3 kcal/mol above the reactant
C 1.411 -2.051 -2.072
C 0.457 -2.463 -0.973
Cl -1.235 -2.302 -1.585
C 0.624 -1.675 0.325
C 0.598 -0.178 0.192
C -0.542 0.603 0.285
N -1.736 0.076 0.776
C -0.341 2.009 0.351
C -1.494 2.964 0.461
N 0.492 2.226 1.976
N 1.158 1.326 2.349
H 1.286 -2.684 -2.947
H 1.236 -1.018 -2.362
H 2.438 -2.146 -1.714
H 0.560 -3.523 -0.756
H -0.127 -2.007 1.042
H 1.594 -1.975 0.732
H 1.436 0.280 -0.324
H -2.526 0.689 0.667
H -1.946 -0.843 0.421
H 0.481 2.359 -0.262
H -2.098 2.972 -0.447
H -2.134 2.709 1.306
H -1.123 3.971 0.633
H 1.095 0.436 1.596

25
product, -55.6 kcal/mol relative to the reactant
C 1.072 -1.329 -2.242
C 0.249 -2.121 -1.250
Cl -1.501 -1.757 -1.514
C 0.637 -1.907 0.208
C 0.884 -0.465 0.660
C -0.279 0.477 0.566
N -1.394 0.128 1.340
C -0.211 1.633 -0.107
C -1.344 2.613 -0.174
N 0.139 2.527 3.295
N 0.800 1.709 3.609
H 0.809 -1.604 -3.260
H 0.906 -0.261 -2.118
H 2.132 -1.542 -2.087
H 0.322 -3.183 -1.472
H -0.106 -2.394 0.843
H 1.568 -2.461 0.362
H 1.712 -0.040 0.093
H -2.234 0.617 1.065
H -1.576 -0.863 1.350
H 0.713 1.866 -0.620
H -2.189 2.212 -0.743
H -1.712 2.871 0.821
H -1.039 3.537 -0.658
H 1.208 -0.507 1.704

Changing bonds at start, saddle and product (Å; atoms numbered as listed): C8–N10 1.51, 1.84, 3.54; N11–H25 1.04, 1.17, 2.95; C5–H25 2.59, 1.61, 1.09